Computed reactions, easiest found (gas phase, electronic energies; relative to separate molecules; products apart, ions in contact; closed-shell steps only)

N#C[C@]1(N)CC[C@@H]([SiH3])O1

| product | barrier (kcal/mol) | reaction energy (kcal/mol) |
|---|---|---|
| N#CC(=N)CCC(O)[SiH3] | 53.2 ± 0.6 | 9.9 ± 0.6 |
| CCC([SiH3])OC(=N)C#N | 103.0 ± 0.6 | 8.5 ± 0.6 |


O=C=C1CCO1.OC1=C(S)CC1

| product | barrier (kcal/mol) | reaction energy (kcal/mol) |
|---|---|---|
| O=CC1=[O+]CC1.OC1=C([S-])CC1 | 19.6 ± 2.2 | -0.1 ± 2.3 |


C=C1CNC(CC)N1C

| product | barrier (kcal/mol) | reaction energy (kcal/mol) |
|---|---|---|
| C=C(C/N=C/CC)NC | 60.0 ± 0.6 | 7.6 ± 0.6 |
| C/C=C/NC/C(C)=N/C | 64.4 ± 0.7 | 11.0 ± 0.6 |
| [CH-]=C1CNC(CC)[NH+]1C | 79.4 ± 0.6 | 67.1 ± 0.6 |
| CC[C-]1NCC(C)=[N+]1C | 80.9 ± 0.7 | 33.1 ± 0.6 |
| C=C1CN=CN1C.CC | 89.8 ± 0.6 | 8.9 ± 0.6 |